Calculated reactions (electronic energies, gas phase; relative to separate molecules; ±0.7 kcal/mol)

C#CCN[C:1](C)=[O:2].[ClH:3]>>C#CCN[C:1](C)([OH:2])[Cl:3]
broken Cl3–H4; formed C1–Cl3, O2–H4
activation energy 12 kcal/mol

C#CC[NH:2][C:1](C)=O.[ClH:3]>>C#CC[NH2:2].C[C:1](=O)[Cl:3]
broken C1–N2, Cl3–H4; formed C1–Cl3, N2–H4
activation energy 18 kcal/mol

CC(=O)NC[C:1]#[CH:2].[ClH:3]>>CC(=O)NC/[CH:1]=[CH:2]/[Cl:3]
broken Cl3–H4; formed C1–H4, C2–Cl3
activation energy 47 kcal/mol

CO/[CH:3]=C/C=[CH2:2].O=C(N[SiH3])[CH3:1]>>CO[CH:3](/C=C\[CH3:2])[CH2:1]C(=O)N[SiH3]
broken C1–H4; formed C1–C3, H4–C2
activation energy 49 kcal/mol

CC(=O)[NH:1][SiH3].CO/C=C/[CH:3]=[CH2:2]>>CO/C=C/[CH2:3][CH2:2][N:1]([SiH3])C(C)=O
broken N1–H4; formed N1–C2, H4–C3
activation energy 73 kcal/mol

CCC(=[O:1])[NH2:2].[CH2:3]=[PH:4]>>CCC([O:1][PH:4][CH3:3])=[NH:2]
broken N2–H5; formed O1–P4, H5–C3
activation energy 17 kcal/mol

C=[PH:3].CC[C:1](N)=[O:2]>>C=[P:3][O:2][CH:1](N)CC
broken P3–H4; formed C1–H4, O2–P3
activation energy 42 kcal/mol

COC(=O)/C=[CH:1]\[SiH3-:2][O:3]O>>CO/C([O-])=C/[CH:1]([SiH3:2])[O:3]O
broken Si2–O3; formed C1–O3
activation energy 15 kcal/mol

NC(=O)[CH2:1][N+](=O)[O-:2].[BrH:3]>>NC(=O)/[CH:1]=[N+](/[O-])[OH:2].[BrH:3]
broken C1–H4, Br3–H5; formed O2–H5, H4–Br3
activation energy 26 kcal/mol

NC(=O)[CH2:1][N+:2]([O-])=[O:3].[BrH:4]>>NC(=O)[CH2:1][Br:4].O=[N:2][OH:3]
broken C1–N2, Br4–H5; formed C1–Br4, O3–H5
activation energy 50 kcal/mol

C1OC1CC(=[O:1])[NH2:2].[CH:3]#[N:4]>>C1OC1CC([O:1][CH:3]=[NH:4])=[NH:2]
broken N2–H5; formed O1–C3, H5–N4
activation energy 30 kcal/mol

NC([CH2:1]C1CO1)=[O:2].[CH:3]#[N:4]>>N/C(=[CH:1]\C1CO1)[O:2][N:4]=[CH2:3]
broken C1–H5; formed O2–N4, H5–C3
activation energy 71 kcal/mol

NC(=O)C[c:1]1cc[c:2](F)cc1.c1c[cH:3][cH:4]o1>>NC(=O)C[C@@:1]12C=C[C@@:2](F)(C=C1)[C@H:4]1OC=C[C@@H:3]21
formed C1–C3, C2–C4
activation energy 40 kcal/mol

C#CC(C)C[SH:3].c1no[c:2](=[S:1])o1>>C#C[C@@H](C)C[S:3][C@:2]1([SH:1])OC=NO1
broken S3–H4; formed S1–H4, C2–S3
activation energy 32 kcal/mol

C[CH:4](C#[CH:3])CS.c1no[c:2](=[S:1])o1>>C[C:4](=C=[CH:3][C:2]1([SH:1])OC=NO1)CS
broken C4–H5; formed S1–H5, C2–C3
activation energy 33 kcal/mol

C[CH:4](C#[CH:3])CS.S=c1o[cH:1][n:2]o1>>C[C:4](=C=[CH:3][CH:1]1OC(=S)O[NH:2]1)CS
broken C4–H5; formed C1–C3, N2–H5
activation energy 35 kcal/mol

C[CH:4](C#[CH:3])CS.c1no[c:2](=[S:1])o1>>C[C:4](=C=[CH:3][S:1][CH:2]1OC=NO1)CS
broken C4–H5; formed S1–C3, C2–H5
activation energy 40 kcal/mol

C#CC(C)C[SH:3].S=c1o[cH:1][n:2]o1>>C#C[C@@H](C)C[S:3][C@@H:1]1OC(=S)O[NH:2]1
broken S3–H4; formed C1–S3, N2–H4
activation energy 47 kcal/mol